Calculated relative energies of isomers, kcal/mol (gas phase, no zero-point energy; best shapes found; ±0.5 kcal/mol)

C=C(Br)C#N  0
N=C1C=C1Br  46
C=C1N=C1Br  46
C=C=C=NBr  53

C=C1C=CCC1SC  0
C=C/C=C/C(=C)SC  15
C=C(SC)C1C=CC1  28
CS[C@H]1C[C@@H]2C=C[C@@H]21  35

COCO/C(C)=[S+]\C  0
C/[O+]=C/OC(C)SC  3
C[SH+]C1(C)COCO1  8
C=[O+]COC(C)SC  29
C=C(OC[OH+]C)SC  36
C=C([OH+]COC)SC  37

CC(C)C(=O)C(C)C  0
CC(=O)C(C)C(C)C  0
CC(C)C(C)(C)C=O  6
C=C(C)C(O)C(C)C  14
CC(C)C1OC1(C)C  21
C[C-](C)/[O+]=C/C(C)C  67